Loss of propene, calculated barrier and reaction energy (gas phase, no zero-point energy; products apart; closed-shell steps only)

barrier, reaction energy in kJ/mol
- CCCOC#CCl → C=CC.O=C=CCl: 142 ± 2, -62 ± 2
- C=CCC(O)/C=C\C=O → C=CC.O=C/C=C\C=O: 181 ± 2, 62 ± 2
- CC(C)C(O)/C=C/C=O → C=CC.O=CC/C=C\O: 255 ± 2, 99 ± 2
- CCCOC#CCl → C=CC.OC#CCl: 255 ± 2, 71 ± 2
- CC(C)C(S)(S)C#N → C=CC.N=C=C(S)S: 278 ± 2, 195 ± 2
- C=C(C)C(NS)C1=NC1 → C=CC.SN/C=C1C=N\1: 363 ± 9, 168 ± 3